Lowest calculated barriers found (gas phase, no zero-point energy; relative to separate molecules; products apart, ions in contact; closed-shell steps only)

**BOC(C)=O.NB/C(N)=C/S**
- BOC(C)(O)[NH2+]/C(BN)=C\[S-]: reaction energy 4.6 ± 0.8 kcal/mol   activation energy 14.3 ± 0.8 kcal/mol

**N[C@@H](F)C[C@]1(F)CO1**
- F.N/C=C\C1(F)CO1: reaction energy 15.8 ± 0.6 kcal/mol   activation energy 45.7 ± 0.6 kcal/mol
- F.N/C=C/C1(F)CO1: reaction energy 17.1 ± 0.6 kcal/mol   activation energy 46.7 ± 0.6 kcal/mol
- F.N=CCC1(F)CO1: reaction energy 17.1 ± 0.6 kcal/mol   activation energy 47.9 ± 0.6 kcal/mol
- F.NC(F)/C=C1\CO1: reaction energy 27.9 ± 0.6 kcal/mol   activation energy 64.9 ± 0.6 kcal/mol
- NC(F)/C=C(/F)CO: reaction energy -3.0 ± 0.6 kcal/mol   activation energy 68.2 ± 0.6 kcal/mol
- NC(F)CC(=O)CF: reaction energy -15.5 ± 0.6 kcal/mol   activation energy 68.3 ± 0.6 kcal/mol

**CCO[C@@]1(Br)O[C@H]1C**
- CCOC(=O)C(C)Br: reaction energy -37.8 ± 0.6 kcal/mol   activation energy 30.4 ± 0.6 kcal/mol
- C=CC(O)(Br)OCC: reaction energy -11.3 ± 0.6 kcal/mol   activation energy 55.0 ± 0.6 kcal/mol
- CC1OC1=O.CCBr: reaction energy 2.3 ± 0.6 kcal/mol   activation energy 64.0 ± 0.6 kcal/mol
- C=C.C[C@@H]1O[C@@]1(O)Br: reaction energy 19.4 ± 0.6 kcal/mol   activation energy 66.2 ± 0.6 kcal/mol

**N/C=C(\O)CSCO**
- C=C(O)CN.OC=S: reaction energy 12.2 ± 0.6 kcal/mol   activation energy 44.4 ± 0.6 kcal/mol
- C=C(O)C=N.OCS: reaction energy 17.4 ± 0.6 kcal/mol   activation energy 50.6 ± 0.6 kcal/mol
- C=O.NCC(=O)CS: reaction energy 15.4 ± 0.6 kcal/mol   activation energy 51.9 ± 0.6 kcal/mol
- C=O.N/C=C(\O)CS: reaction energy 20.7 ± 0.6 kcal/mol   activation energy 58.3 ± 0.6 kcal/mol
- N[C]C(O)CSCO: reaction energy 34.1 ± 0.6 kcal/mol   activation energy 69.2 ± 0.6 kcal/mol
- NC=C=CSCO.O: reaction energy 31.8 ± 0.6 kcal/mol   activation energy 86.3 ± 0.6 kcal/mol

**CCSC(C)(CC)OC**
- C=C(CC)OC.CCS: reaction energy 19.7 ± 0.6 kcal/mol   activation energy 57.0 ± 0.6 kcal/mol
- C=C(CC)SCC.CO: reaction energy 18.3 ± 0.6 kcal/mol   activation energy 64.6 ± 0.6 kcal/mol
- CC=S.CCC(C)OC: reaction energy 22.8 ± 0.6 kcal/mol   activation energy 70.4 ± 2.1 kcal/mol
- C=C.CCC(C)(S)OC: reaction energy 25.0 ± 0.6 kcal/mol   activation energy 81.2 ± 0.6 kcal/mol
- CCS[C@@H](C)[C@@H](C)OC: reaction energy 2.7 ± 0.6 kcal/mol   activation energy 89.3 ± 0.6 kcal/mol
- CCSCC(CC)OC: reaction energy 3.4 ± 0.6 kcal/mol   activation energy 90.2 ± 0.7 kcal/mol
- CCC(C)(O)SC(C)C: reaction energy -12.5 ± 0.6 kcal/mol   activation energy 100.3 ± 2.1 kcal/mol

**BrC1=CNO1.CCC(=O)CS**
- CC/C(=C/S)OC1(Br)CNO1: reaction energy -17.0 ± 0.8 kcal/mol   activation energy 33.7 ± 0.8 kcal/mol
- C/C=C(\CS)OC1(Br)CNO1: reaction energy -17.1 ± 0.8 kcal/mol   activation energy 36.1 ± 0.8 kcal/mol
- CC[C@@H](CS)O[C@]1(Br)C=NO1: reaction energy -21.3 ± 0.8 kcal/mol   activation energy 40.6 ± 0.8 kcal/mol

**NCC1C=C=CO/C1=N\O**
- O/N=C1\O[C@@H]2[C-]=C[C@H]1C[NH2+]2: reaction energy 17.5 ± 0.7 kcal/mol   activation energy 19.7 ± 0.7 kcal/mol
- C#C[C@@H]1[C@H](CN)C(=O)N1O: reaction energy -18.9 ± 0.7 kcal/mol   activation energy 27.7 ± 0.7 kcal/mol
- C#C[C@@H]1[C@@H](CN)C(=O)N1O: reaction energy -21.4 ± 0.7 kcal/mol   activation energy 31.3 ± 0.7 kcal/mol
- NC[C@@H]1[C@H]2C=CO[C@]21N=O: reaction energy -13.6 ± 0.7 kcal/mol   activation energy 71.0 ± 0.7 kcal/mol

**C=C(S)C(C)(C)CO**
- C=O.CC(C)=C(C)S: reaction energy 17.5 ± 0.6 kcal/mol   activation energy 40.8 ± 0.6 kcal/mol
- CC(=S)C(C)(C)CO: reaction energy -5.4 ± 0.6 kcal/mol   activation energy 53.5 ± 0.6 kcal/mol
- C=C1SCC1(C)C.O: reaction energy 5.6 ± 0.6 kcal/mol   activation energy 62.4 ± 0.6 kcal/mol
- CC1(C)COC1(C)S: reaction energy 4.3 ± 0.6 kcal/mol   activation energy 63.5 ± 0.6 kcal/mol
- CC1(C)[C@@H](O)[C@@]1(C)S: reaction energy 6.8 ± 0.6 kcal/mol   activation energy 72.1 ± 2.1 kcal/mol
- CC1(C)COCC1S: reaction energy -8.0 ± 0.6 kcal/mol   activation energy 74.2 ± 0.6 kcal/mol
- C=C(S)C(C)C.C=O: reaction energy 19.9 ± 0.6 kcal/mol   activation energy 92.6 ± 0.6 kcal/mol

**O=[N+]([O-])CO[P+](O)(O)OCO**
- C=O.O=[N+]([O-])CO[P+](O)(O)O: reaction energy -1.1 ± 0.8 kcal/mol   activation energy 19.5 ± 0.8 kcal/mol
- C=O.N#[O+].O=P(O)(O)OCO: reaction energy -2.3 ± 0.8 kcal/mol   activation energy 46.8 ± 0.8 kcal/mol
- O=NOCO[P+](O)(O)OCO: reaction energy -7.4 ± 0.8 kcal/mol   activation energy 64.2 ± 0.8 kcal/mol
- [O-]/[N+](O)=C\O[P+](O)(O)OCO: reaction energy 9.6 ± 0.8 kcal/mol   activation energy 67.7 ± 0.8 kcal/mol
- [O-][N+]1=COP(O)(O)([OH+]CO)O1: reaction energy 43.2 ± 0.8 kcal/mol   activation energy 71.1 ± 0.8 kcal/mol

**C[C@@H](O)N1CN[C@]1(N)F**
- C=NC(C)O.N=C(N)F: reaction energy 2.9 ± 0.6 kcal/mol   activation energy 50.6 ± 0.6 kcal/mol

**CC1=CC1(O)O.CC1CO1**
- C/C(=C\CC(C)O)C(=O)O: reaction energy -94.3 ± 0.4 kcal/mol   activation energy 55.2 ± 0.5 kcal/mol

**C=CCC(C=N)(CC)N=O**
- C=CCO/N=C(/C=N)CC: reaction energy -13.0 ± 0.7 kcal/mol   activation energy 27.8 ± 0.8 kcal/mol
- C=CCN/C=C(\CC)N=O: reaction energy -5.7 ± 0.7 kcal/mol   activation energy 38.8 ± 0.8 kcal/mol